Calculated reactions, lowest barriers found (electronic energies, gas phase; products apart; closed-shell steps only; from a machine-learned potential)

{"reactant": "N[C@H]1[C@@H]2CC[C@]12C#CCl", "reactions_kcal_mol": [{"product": "N=CC1CCC1=C=CCl", "barrier": 29.7, "reaction_energy": -16.8, "error": 0.6}, {"product": "N=CC1(C#CCl)CCC1", "barrier": 66.5, "reaction_energy": -10.8, "error": 0.6}]}


{"reactant": "CSN1OC(=S)CC1C", "reactions_kcal_mol": [{"product": "CSN1OC(S)=CC1C", "barrier": 66.3, "reaction_energy": 15.9, "error": 0.6, "type": "[1,3] hydrogen shift"}]}


{"reactant": "CC(=O)OCO", "reactions_kcal_mol": [{"product": "C=O.CC(=O)O", "barrier": 23.9, "reaction_energy": 16.7, "error": 0.2, "type": "loss of formaldehyde"}, {"product": "C=C(O)OCO", "barrier": 74.0, "reaction_energy": 28.1, "error": 0.2, "type": "[1,3] hydrogen shift"}, {"product": "C=C=O.OCO", "barrier": 79.9, "reaction_energy": 40.1, "error": 0.2, "type": "loss of ketene"}, {"product": "C.C=O.O=C=O", "barrier": 83.2, "reaction_energy": 9.9, "error": 0.4}, {"product": "CC(=O)OC=O.[H][H]", "barrier": 94.3, "reaction_energy": 25.6, "error": 0.3, "type": "loss of hydrogen"}]}


{"reactant": "C=CC(=O)C/C(C)=C(/C)CC", "reactions_kcal_mol": [{"product": "C=C1CC(=O)[C@H](C)[C@@]1(C)CC", "barrier": 48.6, "reaction_energy": -18.2, "error": 0.5}, {"product": "C=CC1=C[C@H](C)[C@@](C)(CC)O1", "barrier": 66.4, "reaction_energy": -6.2, "error": 0.5}, {"product": "C=C(C)/C(C)=C\\C.C=CC=O", "barrier": 68.7, "reaction_energy": 25.4, "error": 0.5}, {"product": "C=C=C(O)C/C(C)=C(/C)CC", "barrier": 71.5, "reaction_energy": 25.3, "error": 0.4, "type": "[1,3] hydrogen shift"}, {"product": "C=C(C)C(C)CC.C=C=C=O", "barrier": 79.2, "reaction_energy": 45.0, "error": 0.5}]}